Loss of methylamine: 5 computed examples (electronic energies, gas phase; products apart; closed-shell steps only; ±0.02 eV)

reaction energy, barrier in eV
CCC(N)(N)CC(N)NC>>CCC(N)(N)CC=N.CN  0.74  2.28
CCCC(CCl)NC>>CCC/C=C/Cl.CN  0.88  2.92
C=C=CNNC>>C#CC=N.CN  -0.13  2.49
N=C(CN)CS>>CN.N=C1CS1  1.35  3.55
CCC(S)(CN)P(C)C>>CCC(=S)P(C)C.CN  0.80  4.24